Calculated reactions, lowest barriers found (gas phase, no zero-point energy; relative to the pair in contact; products in contact; closed-shell steps only)

COC(=O)C=N.[Br-]
  CBr.N=CC(=O)[O-]   ΔE +7.0 ± 0.5 kcal/mol   barrier 60.0 ± 0.5 kcal/mol  (substitution at carbon)
  CO[C-]=O.N=CBr   ΔE +66.3 ± 0.6 kcal/mol   barrier 72.9 ± 0.6 kcal/mol  (substitution at carbon)

---

N=CBr.[Br-]
  Br.C#N.[Br-]   ΔE -9.5 ± 0.3 kcal/mol   barrier 7.4 ± 0.3 kcal/mol  (loss of hydrogen bromide)